Computed activation energies (electronic energies, gas phase; closed-shell steps only; machine-learned potential)

Reactant: CC(=O)CC(F)F
Product: CC(=O)/C=C/F.F
Barrier: 267 ± 2 kJ/mol

Reactant: CC(=O)CC(F)F
Product: C=CF.CC(=O)F
Barrier: 272 ± 2 kJ/mol

Reactant: CC(=O)CC(F)F
Product: C/C(O)=C\C(F)F
Barrier: 274 ± 2 kJ/mol

Reactant: CC(=O)CC(F)F
Product: C/C(O)=C/C(F)F
Barrier: 283 ± 2 kJ/mol

Reactant: CC(=O)CC(F)F
Product: C=C(O)CC(F)F
Barrier: 290 ± 2 kJ/mol

Reactant: CC(=O)CC(F)F
Product: C=C(F)F.CC=O
Barrier: 373 ± 2 kJ/mol

Reactant: CC(=O)CC(F)F
Product: C=C=O.CC(F)F
Barrier: 382 ± 2 kJ/mol

Reactant: CC(=O)CC(F)F
Product: C.O=C=CC(F)F
Barrier: 382 ± 2 kJ/mol

Reactant: CC(=O)CC(F)F
Product: C=C(C)OC(F)F
Barrier: 410 ± 2 kJ/mol

Reactant: CC(=O)CC(F)F
Product: CC(=O)C(F)CF
Barrier: 422 ± 2 kJ/mol

Reactant: NCCC(=O)Cc1cccs1
Product: NC/C=C(\O)Cc1cccs1
Barrier: 202 ± 3 kJ/mol

Reactant: NCCC(=O)Cc1cccs1
Product: OC1(Cc2cccs2)CCN1
Barrier: 218 ± 3 kJ/mol

Reactant: NCCC(=O)Cc1cccs1
Product: NCC/C(O)=C\c1cccs1
Barrier: 272 ± 3 kJ/mol

Reactant: NCCC(=O)Cc1cccs1
Product: NCCC1=C[C@@H]2SC=C[C@@H]2O1
Barrier: 291 ± 3 kJ/mol

Reactant: NCCC(=O)Cc1cccs1
Product: NC[C@@H]1C(=O)C[C@@]12C=CCS2
Barrier: 297 ± 3 kJ/mol

Reactant: NCCC(=O)Cc1cccs1
Product: C=C(Cc1cccs1)OCN
Barrier: 297 ± 3 kJ/mol

Reactant: NCCC(=O)Cc1cccs1
Product: O=C1CCN[C@@H]2C=CS[C@H]2C1
Barrier: 303 ± 3 kJ/mol

Reactant: NCCC(=O)Cc1cccs1
Product: NCCC(=O)/C=C1\C=CCS1
Barrier: 401 ± 3 kJ/mol

Reactant: NCCC(=O)Cc1cccs1
Product: C=N.CC(=O)Cc1cccs1
Barrier: 421 ± 3 kJ/mol

Reactant: CC(=O)CN[N+](=O)[O-]
Product: CC(=O)C/N=[N+](\[O-])O
Barrier: 169 ± 2 kJ/mol

Reactant: CC(=O)CN[N+](=O)[O-]
Product: CC(=O)C=N.O=NO
Barrier: 200 ± 2 kJ/mol

Reactant: CC(=O)CN[N+](=O)[O-]
Product: C=N.CC(=O)ON=O
Barrier: 258 ± 3 kJ/mol

Reactant: CC(=O)CN[N+](=O)[O-]
Product: CC(=O)CO[N+](=N)[O-]
Barrier: 313 ± 2 kJ/mol

Reactant: C#CN(N)COC
Product: NN1[C]CCOC1
Barrier: 242 ± 2 kJ/mol

Reactant: C#CN(N)COC
Product: C=[C-][N+](=N)COC
Barrier: 262 ± 2 kJ/mol

Reactant: C#CN(N)COC
Product: C=C1COCN1N
Barrier: 327 ± 9 kJ/mol

Reactant: C#CN(N)COC
Product: C#C/N=C/OC.N
Barrier: 327 ± 2 kJ/mol

Reactant: C#CN(N)COC
Product: C=O.CC=C=NN
Barrier: 357 ± 2 kJ/mol

Reactant: O=C(Cl)C1CCC1
Product: Cl.O=C=C1CCC1
Barrier: 196 ± 2 kJ/mol

Reactant: O=C(Cl)C1CCC1
Product: Cl.O=C1[C@H]2CC[C@@H]12
Barrier: 312 ± 2 kJ/mol

Reactant: O=C(Cl)C1CCC1
Product: O=C1CCCC1Cl
Barrier: 312 ± 9 kJ/mol

Reactant: O=C(Cl)C1CCC1
Product: C=CC(C)C(=O)Cl
Barrier: 334 ± 9 kJ/mol

Reactant: O=C(Cl)C1CCC1
Product: OC(Cl)=C1CCC1
Barrier: 334 ± 2 kJ/mol

Reactant: O=C(Cl)C1CCC1
Product: ClC1CCC1.[C-]#[O+]
Barrier: 342 ± 2 kJ/mol

Reactant: O=C(Cl)C1CCC1
Product: O=CC1(Cl)CCC1
Barrier: 362 ± 2 kJ/mol

Reactant: C=C[C@@]1(N)C[C@@]1(C)Br
Product: C=CC(N)(Br)C(=C)C
Barrier: 109 ± 2 kJ/mol

Reactant: C=C[C@@]1(N)C[C@@]1(C)Br
Product: C=C=C(N)CC(C)Br
Barrier: 214 ± 9 kJ/mol

Reactant: C=C[C@@]1(N)C[C@@]1(C)Br
Product: Br.C=CC1(N)CC1=C
Barrier: 271 ± 2 kJ/mol

Reactant: C=C[C@@]1(N)C[C@@]1(C)Br
Product: C=CC1([NH3+])C=C1C.[Br-]
Barrier: 284 ± 2 kJ/mol